Loss of carbon monoxide, calculated barrier (electronic energies, gas phase; closed-shell steps only; ±3 kJ/mol)

barrier in kJ/mol
- [BH3-]N(C#[O+])CCC#N → BNCCC#N.[C-]#[O+]: 248
- NC(=C=O)CO → NC1CO1.[C-]#[O+]: 266
- C/C(SS)=C(/C)C(=O)C(=O)O → C/C(SS)=C(/C)C(=O)O.[C-]#[O+]: 239
- CSN(C)CC(=O)Br → CSN(C)CBr.[C-]#[O+]: 155
- COC(C)(N)C(=O)F → COC(C)(N)F.[C-]#[O+]: 231
- C=C(O)C(F)SC(=O)Cl → C=C(O)C(F)SCl.[C-]#[O+]: 279